Computed reactions and barriers (electronic energies, gas phase; relative to the pair in contact; products in contact; ±3 kJ/mol)

reactant: CC#C[CH2:1]S(=O)(=O)Cl.N#[C-:2]
product: CC#C[CH:1]=S(=O)([O-])Cl.N#[CH:2]
bonds: broken C1–H3; formed H3–C2
barrier: 23 kJ/mol
reaction energy: -52 kJ/mol

reactant: C[C:1]#CCS(=O)(=O)Cl.N#[C-:2]
product: C/[C:1](=[C-]/CS(=O)(=O)Cl)[C:2]#N
bonds: formed C1–C2
barrier: 49 kJ/mol
reaction energy: -55 kJ/mol